Lowest calculated barriers found (gas phase, no zero-point energy; relative to separate molecules; products apart, ions in contact; closed-shell steps only; from a machine-learned potential)

Reactant: CNO/C=C/CF
Product: C=N.O=CCCF
Reaction energy: -25.8 ± 0.5 kcal/mol
Barrier: 31.4 ± 0.6 kcal/mol

* * *

Reactant: CC1(NN)CN1.OCBC1=CS1
Product: C/C(NN)=[NH+]/C[BH-](CO)C1=CS1
Reaction energy: -48.2 ± 0.8 kcal/mol
Barrier: 7.0 ± 0.8 kcal/mol

* * *

Reactant: CC(C)N(N)[SiH3]
Product: CC(C)N([NH3+])[SiH2-]
Reaction energy: 49.5 ± 0.4 kcal/mol
Barrier: 56.5 ± 0.4 kcal/mol

Reactant: CC(C)N(N)[SiH3]
Product: CC(C)N[SiH2]N
Reaction energy: -55.3 ± 0.4 kcal/mol
Barrier: 56.8 ± 0.4 kcal/mol

Reactant: CC(C)N(N)[SiH3]
Product: CC(C)NN[SiH3]
Reaction energy: -1.8 ± 0.4 kcal/mol
Barrier: 61.8 ± 0.4 kcal/mol

Reactant: CC(C)N(N)[SiH3]
Product: C=CC.NN[SiH3]
Reaction energy: 21.4 ± 0.4 kcal/mol
Barrier: 75.9 ± 0.4 kcal/mol

Reactant: CC(C)N(N)[SiH3]
Product: CC1C[SiH2]N1N.[H][H]
Reaction energy: 26.0 ± 0.4 kcal/mol
Barrier: 76.8 ± 0.4 kcal/mol

Reactant: CC(C)N(N)[SiH3]
Product: CC(C)=N[SiH3].N
Reaction energy: -14.3 ± 0.4 kcal/mol
Barrier: 77.8 ± 0.4 kcal/mol

* * *

Reactant: COC(=O)CPOC(F)(F)F
Product: CO/C(O)=C/POC(F)(F)F
Reaction energy: 19.2 ± 0.8 kcal/mol
Barrier: 65.9 ± 0.8 kcal/mol

Reactant: COC(=O)CPOC(F)(F)F
Product: CO.O=C=CPOC(F)(F)F
Reaction energy: 34.3 ± 0.8 kcal/mol
Barrier: 73.6 ± 0.8 kcal/mol

Reactant: COC(=O)CPOC(F)(F)F
Product: C=POC(F)(F)F.COC=O
Reaction energy: 25.1 ± 0.8 kcal/mol
Barrier: 87.2 ± 0.8 kcal/mol

* * *

Reactant: CC(=O)C/C=C/C=[OH+]
Product: CC(=[OH+])C/C=C/C=O
Reaction energy: 6.4 ± 0.3 kcal/mol
Barrier: 12.4 ± 0.3 kcal/mol

Reactant: CC(=O)C/C=C/C=[OH+]
Product: CC(=[OH+])/C=C\C=C/O
Reaction energy: -8.7 ± 0.3 kcal/mol
Barrier: 40.8 ± 0.4 kcal/mol

Reactant: CC(=O)C/C=C/C=[OH+]
Product: C=C=O.C=CCC=[OH+]
Reaction energy: 34.9 ± 0.3 kcal/mol
Barrier: 43.1 ± 0.3 kcal/mol

Reactant: CC(=O)C/C=C/C=[OH+]
Product: C=C(O)C/C=C/C=[OH+]
Reaction energy: 12.4 ± 0.3 kcal/mol
Barrier: 74.7 ± 0.5 kcal/mol

* * *

Reactant: CC1C=C1[C]N
Product: C#C/C(N)=C\C
Reaction energy: -48.6 ± 0.4 kcal/mol
Barrier: 29.9 ± 0.4 kcal/mol

Reactant: CC1C=C1[C]N
Product: CCC=C=C=N
Reaction energy: -42.2 ± 0.4 kcal/mol
Barrier: 39.6 ± 0.5 kcal/mol

Reactant: CC1C=C1[C]N
Product: CC1CC1=C=N
Reaction energy: -39.0 ± 0.4 kcal/mol
Barrier: 44.2 ± 0.5 kcal/mol

Reactant: CC1C=C1[C]N
Product: C=CC=C=CN
Reaction energy: -46.8 ± 0.4 kcal/mol
Barrier: 48.9 ± 0.4 kcal/mol

Reactant: CC1C=C1[C]N
Product: C=CC(=C)[C]N
Reaction energy: -29.8 ± 0.4 kcal/mol
Barrier: 71.4 ± 0.5 kcal/mol

Reactant: CC1C=C1[C]N
Product: C=CCC#CN
Reaction energy: -40.5 ± 0.4 kcal/mol
Barrier: 71.5 ± 0.5 kcal/mol

Reactant: CC1C=C1[C]N
Product: C[C@H]1C2=C1[C@H]2N
Reaction energy: 17.8 ± 0.4 kcal/mol
Barrier: 78.2 ± 0.6 kcal/mol